Easiest reactions found, calculated (electronic energies, gas phase; products apart; closed-shell steps only)

reaction, reaction energy, barrier (kcal/mol)
C#C[C@]1(N)OC[C@H]1C >> C#C/C(N)=C/C.C=O  11.4 ± 0.6  41.2 ± 0.6
C#C[C@]1(N)OC[C@H]1C >> C#CC(=N)C(C)CO  -12.6 ± 0.6  55.9 ± 0.6
C#C[C@]1(N)OC[C@H]1C >> C=C=C(N)OCC=C  3.1 ± 0.6  65.3 ± 0.6
C#CCC1=NC(O)C1 >> C#CCC(=C)/N=C/O  -13.3 ± 0.6  24.9 ± 0.6
C#CCC1=NC(O)C1 >> C=C1CC12CC(O)=N2  -1.4 ± 0.6  49.0 ± 0.6
C#CCC1=NC(O)C1 >> C#CCC(=N)CC=O  -15.3 ± 0.6  63.7 ± 0.6
C#CCC1=NC(O)C1 >> C#CCC#N.C=CO  3.6 ± 0.6  64.2 ± 0.6
C#CCC1=NC(O)C1 >> C#C/C=C1\CC=N1.O  16.3 ± 0.6  72.6 ± 0.6
CC1(C(O)O)CSC1 >> CC1(C=O)CSC1.O  11.4 ± 0.6  46.7 ± 0.6
CC1(C(O)O)CSC1 >> CC1CSC1.O=CO  3.5 ± 0.6  82.8 ± 0.6
CNC(=N)C1=COC1 >> C=C(C=O)C(=N)NC  -24.7 ± 0.6  27.1 ± 0.6
CNC(=N)C1=COC1 >> CNC1=C(C=O)CN1  -9.8 ± 0.6  33.6 ± 0.6
CNC(=N)C1=COC1 >> C/N=C1\N[C@H]2OC[C@@H]12  3.2 ± 0.6  72.5 ± 0.6
CNC(=N)C1=COC1 >> C#CC(=N)NC.C=O  21.6 ± 0.6  83.6 ± 0.6
CC1[BH2-][O+](C)C(C=O)=C1 >> CC1B[O+](C)/C(=C\[O-])C1  21.0 ± 0.7  53.4 ± 0.6
CC1[BH2-][O+](C)C(C=O)=C1 >> C[O+]1[BH2-][C@H]2C[C@H]2/C1=C\O  16.0 ± 0.6  61.8 ± 0.7
CC1[BH2-][O+](C)C(C=O)=C1 >> [CH2-][O+]1[BH2-]C(C)C=C1C=[OH+]  68.0 ± 2.1  74.9 ± 2.1
CC1[BH2-][O+](C)C(C=O)=C1 >> C=[O+][BH2-]C(C)/C=C/C=O  6.2 ± 0.6  87.1 ± 0.6
C#C[Si@H](N)[C@@H](C)OC >> C#C[C@@H](C)[Si@H](N)OC  -33.3 ± 0.6  48.3 ± 0.6
C#C[Si@H](N)[C@@H](C)OC >> C#C[Si](N)(CC)OC  -48.8 ± 0.6  52.5 ± 0.6
C#C[Si@H](N)[C@@H](C)OC >> C=C=[SiH]N.C=COC  49.0 ± 0.6  62.3 ± 0.6
C#C[Si@H](N)[C@@H](C)OC >> C#C[SiH](N)C=C.CO  12.5 ± 0.6  63.2 ± 0.6
C#C[Si@H](N)[C@@H](C)OC >> CO/C=C1\[C@H](C)[Si@H]1N  9.3 ± 0.6  67.4 ± 0.6
C#C[Si@H](N)[C@@H](C)OC >> CO[C@@H]1CC=C[Si@@H]1N  -22.9 ± 0.6  86.1 ± 2.1
C=C(C)[C@]12C[C@@H](F)N1N2C >> C=NN1C(=C(C)C)CC1F  -18.9 ± 0.7  37.0 ± 0.7
C=C(C)[C@]12C[C@@H](F)N1N2C >> C=N[C@@]1(C(=C)C)C[C@@H](F)N1  -31.6 ± 0.7  55.9 ± 0.7
C=C(C)[C@]12C[C@@H](F)N1N2C >> C=C(C)[C-]1CC(F)/[N+]1=N/C  3.6 ± 0.7  57.6 ± 2.1
CC(O)(C#N)CSCO >> C=O.CC(O)(C#N)CS  19.4 ± 0.6  55.2 ± 0.6
CC(O)(C#N)CSCO >> CC(=O)CSCO.[C-]#[NH+]  30.3 ± 0.6  62.5 ± 0.7
CC(O)(C#N)CSCO >> C/C(C#N)=C/SCO.O  9.8 ± 0.6  72.8 ± 0.6
CC(O)(C#N)CSCO >> C=C(C#N)CSCO.O  13.4 ± 0.6  77.0 ± 0.6
CC(O)(C#N)CSCO >> CC(=O)C#N.CSCO  16.9 ± 0.6  93.7 ± 0.6
CC(C)=CO/C(C)=C/N >> C=C(C)[C@H]1O[C@@]1(C)CN  4.7 ± 0.6  52.3 ± 0.7
CC(C)=CO/C(C)=C/N >> C=C=CN.CC(C)C=O  24.1 ± 0.6  60.7 ± 0.6
CC(C)=CO/C(C)=C/N >> CC#CN.CC(C)C=O  23.8 ± 0.6  62.2 ± 0.6
CC(C)=CO/C(C)=C/N >> CC(=O)C(N)C=C(C)C  -18.6 ± 0.6  66.9 ± 0.7
CC(C)=CO/C(C)=C/N >> CC(C)[C@H]1O[C@@]1(C)[C]N  28.8 ± 0.6  75.5 ± 0.6
CC(C)=CO/C(C)=C/N >> C/C(=C\N)C(C)(C)C=O  -16.9 ± 0.6  84.6 ± 0.6
C=C=CC(C)(O)CF >> C#CC.CC(=O)CF  12.4 ± 0.6  42.0 ± 0.6
C=C=CC(C)(O)CF >> C#CC.C=C(O)CF  23.5 ± 0.6  60.6 ± 0.6
C=C=CC(C)(O)CF >> C#CC.C/C(O)=C/F  21.3 ± 0.6  64.2 ± 0.6
C=C=CC(C)(O)CF >> C=C=C=C(C)CF.O  21.6 ± 0.6  71.5 ± 0.6
C=C=CC(C)(O)CF >> C=C=C/C(C)=C/F.O  10.7 ± 0.6  76.6 ± 0.6
C=C=CC(C)(O)CF >> C=C=C.CC(=O)CF  13.8 ± 0.6  79.5 ± 0.6
C=C=CC(C)(O)CF >> C.C=C=CC(=O)CF  10.5 ± 0.6  91.4 ± 0.6
CCC[C@H](C)[C@H](C)CN >> C=C(C)C(C)CCC.N  9.9 ± 0.6  74.2 ± 0.7
CCC[C@H](C)[C@H](C)CN >> C.CCCC(C)/C=C/N  14.5 ± 0.6  92.3 ± 2.1
CCC[C@H](C)[C@H](C)CN >> C=N.CCCC(C)CC  20.6 ± 0.6  104.0 ± 0.6
CC1(C)CON=C(N)C1=N >> CC1(C)CON=C([NH-])C1=[NH2+]  34.1 ± 0.7  34.4 ± 0.7
CC1(C)CON=C(N)C1=N >> CC1(C)CONC(=N)C1=N  9.8 ± 0.7  52.9 ± 0.7
CC1(C)CON=C(N)C1=N >> CC(C)(C=O)C(=N)C(=N)N  -27.5 ± 0.7  56.0 ± 2.1
CC1(C)CON=C(N)C1=N >> C=C(C)C.N=C=C(N)N=O  61.3 ± 0.7  83.8 ± 0.7
CC1(C)CON=C(N)C1=N >> CC1(C)CONC2(N)N=C12  48.6 ± 0.7  101.5 ± 0.7